Loss of methane, calculated (gas phase, no zero-point energy; products apart; closed-shell steps only)

barrier, reaction energy in eV
- CO[C@@](C)(S)[C@@H](O)F → C.COC(=S)C(O)F: 3.91 ± 0.09, +0.37 ± 0.02
- C/N=C(/CN)N(C)C(F)=S → C.C=N/C(CN)=N/C(F)=S: 3.47 ± 0.03, +0.83 ± 0.03
- CC(C)(N)C(C)(N)O → C.CC(C)(N)C(=N)O: 3.93 ± 0.02, +0.36 ± 0.02
- CC1(N)CC=CCCN1 → C.NC1=NCCC=CC1: 3.65 ± 0.03, +0.19 ± 0.03